Calculated reaction path (gas phase, no zero-point energy; ±3 kJ/mol)

C/N=C1\CC(C#CN)CO1 → C/N=C1/OC[C@H]2[C@@H]([C]N)[C@@H]12

Start (Å)
C 2.8 1.2 0.5
N 2.2 0.6 -0.7
C 1.0 0.6 -0.8
C -0.1 1.1 0.2
C -1.3 0.4 -0.3
C -1.5 -0.9 0.3
C -1.5 -2.0 0.8
N -1.6 -3.2 1.5
C -1.0 0.3 -1.8
O 0.4 0.1 -1.9
H 2.7 0.5 1.3
H 3.9 1.4 0.4
H 2.3 2.1 0.8
H 0.2 0.9 1.2
H -0.2 2.2 0.1
H -2.2 1.0 -0.1
H -2.0 -3.9 0.9
H -0.8 -3.5 1.9
H -1.3 1.2 -2.3
H -1.5 -0.6 -2.3

Saddle point (Å), 297 kJ/mol above the start
C 2.6 0.8 0.8
N 2.0 0.3 -0.4
C 0.8 0.4 -0.6
C -0.3 1.0 0.2
C -1.6 0.7 -0.4
C -1.6 -0.4 0.6
C -1.5 -1.7 0.4
N -0.5 -2.5 0.8
C -1.2 0.2 -1.8
O 0.2 -0.2 -1.7
H 2.4 0.2 1.6
H 3.6 1.0 0.7
H 2.1 1.8 1.0
H -0.8 0.1 1.3
H -0.1 1.9 0.8
H -2.4 1.4 -0.4
H -0.6 -3.5 0.7
H 0.4 -2.2 0.9
H -1.2 1.1 -2.5
H -1.7 -0.6 -2.2

Product (Å), 91 kJ/mol from the start
C 2.6 0.7 0.7
N 2.0 0.2 -0.5
C 0.7 0.3 -0.6
C -0.3 0.8 0.3
C -1.6 0.7 -0.4
C -1.4 -0.2 0.8
C -1.4 -1.7 0.6
N -0.3 -2.2 0.5
C -1.3 0.1 -1.8
O 0.1 -0.2 -1.7
H 2.4 0.0 1.5
H 3.7 0.8 0.6
H 2.2 1.7 1.0
H -1.9 0.2 1.7
H -0.0 1.6 1.0
H -2.3 1.5 -0.4
H -0.2 -3.2 0.4
H 0.6 -1.7 0.5
H -1.4 0.9 -2.6
H -1.8 -0.8 -2.0

Changing bonds at start, saddle and product (Å; atoms numbered as listed): C4–H14 1.09, 1.53, 2.19; C4–C6 2.47, 2.01, 1.54; C6–H14 2.60, 1.25, 1.08


C[C@H]1N[C@H](S)[C@H](C)[Si@H]1F → C[C@H]1[NH2+][C@H]([S-])[C@H](C)[Si@H]1F ([1,3] hydrogen shift)

Start (Å)
C 1.6 1.0 2.0
C 0.4 0.4 1.4
N -0.3 1.3 0.5
C -1.0 0.7 -0.6
S -2.5 -0.1 0.0
C -0.1 -0.4 -1.3
C -0.8 -1.3 -2.3
Si 0.8 -1.1 0.2
F 2.4 -1.2 -0.0
H 2.4 1.3 1.3
H 2.1 0.4 2.8
H 1.3 1.9 2.5
H -0.3 0.1 2.1
H 0.4 2.0 0.1
H -1.3 1.4 -1.4
H -2.8 0.9 0.8
H 0.7 0.1 -1.8
H -1.3 -0.8 -3.0
H -0.0 -2.0 -2.8
H -1.5 -2.0 -1.7
H 0.3 -2.4 0.7

Saddle point (Å), 111 kJ/mol above the start
C 1.6 1.1 1.8
C 0.3 0.3 1.4
N -0.6 1.2 0.6
C -1.1 0.6 -0.7
S -2.6 -0.2 -0.0
C -0.0 -0.4 -1.2
C -0.6 -1.3 -2.3
Si 0.6 -1.2 0.4
F 2.1 -1.5 0.3
H 2.2 1.3 0.9
H 2.2 0.5 2.4
H 1.4 2.0 2.3
H -0.2 0.1 2.4
H -0.2 2.1 0.5
H -1.3 1.4 -1.4
H -1.8 0.9 1.0
H 0.8 0.2 -1.6
H -0.9 -0.7 -3.2
H 0.2 -2.0 -2.7
H -1.4 -1.9 -2.0
H -0.0 -2.4 0.8

Product (Å), 47 kJ/mol from the start
C 1.5 0.9 1.9
C 0.2 0.3 1.5
N -0.5 1.3 0.5
C -1.2 0.5 -0.6
S -2.4 -0.6 0.1
C -0.0 -0.3 -1.2
C -0.5 -1.1 -2.5
Si 0.4 -1.3 0.4
F 2.0 -1.5 0.3
H 2.2 1.1 1.0
H 2.1 0.2 2.5
H 1.4 1.9 2.4
H -0.5 0.1 2.3
H 0.1 2.0 0.2
H -1.6 1.2 -1.3
H -1.3 1.7 1.0
H 0.8 0.3 -1.5
H -0.8 -0.5 -3.3
H 0.3 -1.7 -2.8
H -1.3 -1.8 -2.2
H -0.1 -2.6 0.8

Changing bonds at start, saddle and product (Å; atoms numbered as listed): S5–H16 1.34, 1.65, 2.70; N3–H16 2.60, 1.31, 1.02